Computed reactions, easiest found (gas phase, electronic energies; products apart)

reactant: C=C/C=C(/C)C(C)(F)S
product: C=C/C=C(/C)C(C)=S.F
barrier: 188 ± 3 kJ/mol
reaction energy: +37 ± 3 kJ/mol

reactant: C=C/C=C(/C)C(C)(F)S
product: C[C@H]1C=CCC[C@]1(F)S
barrier: 358 ± 9 kJ/mol
reaction energy: -80 ± 3 kJ/mol

* * *

reactant: [N-]=[N+]=NCc1ccc(N)cc1
product: C=C1C=CC(N)=CC1N=[N+]=[N-]
barrier: 160 ± 3 kJ/mol
reaction energy: +120 ± 3 kJ/mol

reactant: [N-]=[N+]=NCc1ccc(N)cc1
product: N#N.[NH2+]=C1C=CC2(C=C1)C[N-]2
barrier: 165 ± 9 kJ/mol
reaction energy: +82 ± 3 kJ/mol

reactant: [N-]=[N+]=NCc1ccc(N)cc1
product: N#N.N=Cc1ccc(N)cc1
barrier: 169 ± 9 kJ/mol
reaction energy: -232 ± 3 kJ/mol

reactant: [N-]=[N+]=NCc1ccc(N)cc1
product: N=N/N=C\c1ccc(N)cc1
barrier: 261 ± 3 kJ/mol
reaction energy: +42 ± 3 kJ/mol

reactant: [N-]=[N+]=NCc1ccc(N)cc1
product: [N-]=[N+]=N/C=C1\C=CC(N)=CC1
barrier: 371 ± 3 kJ/mol
reaction energy: +115 ± 3 kJ/mol

* * *

reactant: [N-]=[N+]=NCCC(=O)O
product: N#N.N=CCC(=O)O
barrier: 172 ± 9 kJ/mol
reaction energy: -217 ± 2 kJ/mol

reactant: [N-]=[N+]=NCCC(=O)O
product: C=CC(=O)O.[N-]=[N+]=N
barrier: 188 ± 2 kJ/mol
reaction energy: +75 ± 2 kJ/mol

reactant: [N-]=[N+]=NCCC(=O)O
product: C=NCC(=O)O.N#N
barrier: 189 ± 9 kJ/mol
reaction energy: -177 ± 2 kJ/mol

reactant: [N-]=[N+]=NCCC(=O)O
product: N#[N+]NCCC(=O)[O-]
barrier: 222 ± 2 kJ/mol
reaction energy: +196 ± 2 kJ/mol

reactant: [N-]=[N+]=NCCC(=O)O
product: N=N/N=C/CC(=O)O
barrier: 251 ± 2 kJ/mol
reaction energy: +49 ± 2 kJ/mol

reactant: [N-]=[N+]=NCCC(=O)O
product: C=N/N=N\CC(=O)O
barrier: 314 ± 2 kJ/mol
reaction energy: +93 ± 2 kJ/mol

* * *

reactant: [N-]=[N+]=NCCl
product: N#N.N=CCl
barrier: 148 ± 8 kJ/mol
reaction energy: -231 ± 1 kJ/mol

reactant: [N-]=[N+]=NCCl
product: C=N/N=N\Cl
barrier: 172 ± 2 kJ/mol
reaction energy: +120 ± 1 kJ/mol

reactant: [N-]=[N+]=NCCl
product: N=N/N=C\Cl
barrier: 280 ± 2 kJ/mol
reaction energy: +57 ± 2 kJ/mol

* * *

reactant: CC(=O)OCN=[N+]=[N-]
product: CC(=O)OC=N.N#N
barrier: 155 ± 9 kJ/mol
reaction energy: -231 ± 2 kJ/mol

reactant: CC(=O)OCN=[N+]=[N-]
product: C=O.CC(=O)N=[N+]=[N-]
barrier: 208 ± 2 kJ/mol
reaction energy: +85 ± 2 kJ/mol

reactant: CC(=O)OCN=[N+]=[N-]
product: C=N/N=N\OC(C)=O
barrier: 218 ± 3 kJ/mol
reaction energy: +172 ± 2 kJ/mol

reactant: CC(=O)OCN=[N+]=[N-]
product: CC(=O)O/C=N/N=N
barrier: 244 ± 2 kJ/mol
reaction energy: +45 ± 2 kJ/mol

reactant: CC(=O)OCN=[N+]=[N-]
product: CC(=O)O/C=N\N=N
barrier: 283 ± 2 kJ/mol
reaction energy: +50 ± 2 kJ/mol

* * *

reactant: [N-]=[N+]=NCOc1ccccc1
product: N#N.N=COc1ccccc1
barrier: 159 ± 9 kJ/mol
reaction energy: -242 ± 3 kJ/mol

reactant: [N-]=[N+]=NCOc1ccccc1
product: C=N/N=N\Oc1ccccc1
barrier: 261 ± 3 kJ/mol
reaction energy: +147 ± 3 kJ/mol

reactant: [N-]=[N+]=NCOc1ccccc1
product: C=N/N=N\C1C=CC=CC1=O
barrier: 273 ± 3 kJ/mol
reaction energy: +141 ± 3 kJ/mol

reactant: [N-]=[N+]=NCOc1ccccc1
product: N=N/N=C\Oc1ccccc1
barrier: 276 ± 3 kJ/mol
reaction energy: +44 ± 3 kJ/mol

reactant: [N-]=[N+]=NCOc1ccccc1
product: C=O.[N-]=[N+]=Nc1ccccc1
barrier: 318 ± 3 kJ/mol
reaction energy: +51 ± 3 kJ/mol

reactant: [N-]=[N+]=NCOc1ccccc1
product: [N-]=[NH+]/N=C/Oc1ccccc1
barrier: 362 ± 3 kJ/mol
reaction energy: +125 ± 3 kJ/mol

* * *

reactant: [N-]=[N+]=NCCO
product: N#N.N=CCO
barrier: 163 ± 9 kJ/mol
reaction energy: -224 ± 2 kJ/mol

reactant: [N-]=[N+]=NCCO
product: C=NCO.N#N
barrier: 180 ± 9 kJ/mol
reaction energy: -191 ± 2 kJ/mol

reactant: [N-]=[N+]=NCCO
product: C=CO.[N-]=[N+]=N
barrier: 198 ± 2 kJ/mol
reaction energy: +61 ± 2 kJ/mol

reactant: [N-]=[N+]=NCCO
product: N=N/N=C/CO
barrier: 248 ± 2 kJ/mol
reaction energy: +44 ± 2 kJ/mol

reactant: [N-]=[N+]=NCCO
product: N#[N+]NCC[O-]
barrier: 262 ± 2 kJ/mol
reaction energy: +170 ± 2 kJ/mol

reactant: [N-]=[N+]=NCCO
product: [NH-][N+]1=NCCO1
barrier: 321 ± 2 kJ/mol
reaction energy: +165 ± 2 kJ/mol

* * *

reactant: [N-]=[N+]=NC[SiH3]
product: C=N[SiH3].N#N
barrier: 138 ± 1 kJ/mol
reaction energy: -250 ± 2 kJ/mol

reactant: [N-]=[N+]=NC[SiH3]
product: C1N=NN[SiH2]1
barrier: 196 ± 2 kJ/mol
reaction energy: -115 ± 1 kJ/mol

reactant: [N-]=[N+]=NC[SiH3]
product: N=N/N=C/[SiH3]
barrier: 254 ± 1 kJ/mol
reaction energy: +50 ± 2 kJ/mol